Isomers, calculated energies in kcal/mol (gas phase, no zero-point energy; best shapes found; machine-learned potential, ±0.6 kcal/mol)

C=C1CC(N)=C1C=O < C=C(N)C(C)=C=C=O < C[C@]12C[C@]1(N)C2=C=O < C=C1CC1(N)C#CO
0.0, 10.9, 44.9, 59.3

O=C1CN=C(F)C12SC2=S < O=C1CN=C(F)SC1=C=S < OC1=CN=C(F)SC1=C=S < FC1=NCC2=C(S1)C(=S)O2 < C=NC1(F)SC(=C=O)C1=S < O=C1C#CSN(C(F)=S)C1
0.0, 0.9, 9.0, 24.9, 25.5, 49.8

CCCC(N)(N)C(=O)S < NC1(N)CCCC1(O)S < CCCC(N)(N)C(O)=S
0.0, 1.9, 3.2

COC1(C)C=CCN1C < C/N=C/C/C=C(/C)OC < C=NCC/C=C(\C)OC < C=C[C@H]1N(C)[C@]1(C)OC < COC1(C)C=C[CH-][NH+]1C
0.0, 9.1, 10.5, 24.6, 44.4

C=N[C@H](C)[C@H](C)[C@H](C)C=O < C=NC(C)/C(C)=C(\C)CO ≈ C=N[C@H](C)[C@H](C)C(=C)CO < C=N[C@H](C)[C@H](C)[C@@]1(C)CO1
0.0, 11.3, 11.3, 18.2

CC1=CC(C)=C(Br)C1C < CC#CC(C)(Br)/C=C/C < C=C[C@H]1/C(=C/C)[C@@]1(C)Br
0.0, 35.1, 41.8